Easiest reactions found, calculated (electronic energies, gas phase; reactants and products apart; closed-shell steps only; from a machine-learned potential)

reaction, reaction energy, barrier (kcal/mol)
CC(=O)OC1=CCC1.S -> CC(O)(S)OC1=CCC1 | 3.6 ± 0.6 | 39.6 ± 0.6
CC(=O)OC1=CCC1.S -> CC(=O)OC1(S)CCC1 | -26.5 ± 0.6 | 40.0 ± 0.6
CC(=O)OC1=CCC1.S -> CC(=O)S.OC1=CCC1 | 5.2 ± 0.6 | 43.5 ± 0.6
CC(=O)OC1=CCC1.S -> CC(=O)O[C@H]1CC[C@@H]1S | -25.9 ± 0.6 | 50.2 ± 0.7
C=C(C)C(=S)C(C)(O)O -> C=C(C)C(=S)C(C)=O.O | 7.5 ± 0.6 | 43.5 ± 0.6
C=C(C)C(=S)C(C)(O)O -> CC(=O)O.CC(C)=C=S | 1.4 ± 0.6 | 49.7 ± 0.7
C=C(C)C(=S)C(C)(O)O -> CC(O)(O)[C@]12C[C@@]1(C)S2 | 21.2 ± 0.6 | 60.6 ± 0.7
C=C(C)C(=S)C(C)(O)O -> CC1(C)OC(C)(O)C1=S | 4.0 ± 0.6 | 65.8 ± 0.6
C[C@H]1C=C[C@H](N)C2=C(Br)CN21 -> C=C(Br)C1=N[C@@H](C)C=C[C@@H]1N | -18.4 ± 0.8 | 29.8 ± 0.8
C[C@H]1C=C[C@H](N)C2=C(Br)CN21 -> C[C@H]1C[C@H]2[C@H](N)[C@]23C(Br)=CN13 | 18.1 ± 0.8 | 61.1 ± 0.8
C[C@H]1C=C[C@H](N)C2=C(Br)CN21 -> CC1C=C[C-](N)C2=C(Br)C[NH+]21 | 32.8 ± 0.8 | 76.4 ± 0.8
C=Cc1cccnc1[SiH3] -> [SiH3]C1=NC=CC2CC=C12 | 43.4 ± 0.6 | 59.8 ± 0.6
C=Cc1cccnc1[SiH3] -> C1=CC2=CC[SiH2]C2N=C1 | 3.8 ± 0.6 | 72.0 ± 0.6
CNC.NC1=CCC1 -> CNC.N=C1CCC1 | -4.7 ± 0.6 | 33.6 ± 0.6
CNC.NC1=CCC1 -> CN[C@]1(N)CC[C@@H]1C | -28.9 ± 0.6 | 83.6 ± 2.1
CNC.NC1=CCC1 -> CNCC1(N)CCC1 | -24.7 ± 0.6 | 90.2 ± 0.6
C=COC.CCC1=CCC1 -> CCC1=CCC1CCOC | -21.3 ± 0.4 | 36.1 ± 0.4
C=COC.CCC1=CCC1 -> C/C=C1\CC[C@H]1[C@@H](C)OC | -25.8 ± 0.4 | 38.4 ± 0.5
C=COC.CCC1=CCC1 -> C/C=C1\CCC1CCOC | -23.4 ± 0.4 | 39.2 ± 0.5
C=COC.CCC1=CCC1 -> CCC1=CC[C@H]1[C@H](C)OC | -23.3 ± 0.4 | 40.0 ± 0.4
C=COC.CCC1=CCC1 -> CC[C@]1(C)CC[C@H]1CC=O | -46.0 ± 0.4 | 67.0 ± 2.0